Addition, calculated (gas phase, no zero-point energy; relative to separate molecules; closed-shell steps only; from a machine-learned potential)

(reaction energy; kcal/mol)
- C/C(O)=C\NS.O=COC=O → CC(=O)[C@H](NS)[C@H](O)OC=O: -25.6 ± 0.8
- C/C(O)=C(\O)F.CC#CC[SiH3] → C/C(=C\C[SiH3])C(C)(O)C(=O)F: -58.2 ± 0.8
- BrCC1C=N1.CBOC(O)O → CB(OC(O)O)N1CC1CBr: -59.6 ± 0.8
- C1=C2CP2CC1.C=N/C=C/S → SC=C=NCC12CCCP1C2: -53.4 ± 0.8
- C/C(O)=C/ON.CP1CC=CN1 → CC(=O)[C@H](ON)[C@H]1CCP(C)N1: -31.9 ± 0.8
- C=C1[C@H]2N[C@@]12O.CC(=C=N)NN → C=C1[C@H]2N[C@@]12O[C@@](C)(C=N)NN: -29.5 ± 0.8
- C1=NP1.CC/C=N/NC → CCC(/N=N\C)N1CP1: -13.3 ± 0.7
- C=CC(S)=C=N.Cl[C@H]1C=N[C@@H]1Cl → C[C@H](C(S)=C=N)[C@H]1N=C(Cl)[C@H]1Cl: -28.6 ± 0.8
- C=NC1(O)CC1.COC(O)C#N → COC(O)=C=NCNC1(O)CC1: 13.4 ± 0.9
- C=C(S)C1=NC1=O.CP(=[NH2+])=C([O-])F → C=C(S)C1=NC1(O)/[NH+]=P(\C)=C(/[O-])F: -13.4 ± 0.9
- C1P[C@H]2N[C@@H]12.NC1=CCC1P → N[C@H]1[C@@H](P)C[C@@H]1P1C[C@@H]2N[C@@H]21: -27.1 ± 0.8
- C/C=C\C(=O)F.OCC(Cl)Br → C[C@H](CC(=O)F)OC[C@H](Cl)Br: -13.5 ± 0.8
- CCS/C=C/F.O=NC1=C=[NH+][C-]=N1 → C[C@H](S/C=C/F)[C@@H]1[NH+]=C=N/C1=N/[O-]: -45.4 ± 2.2
- N=C1COCO1.N=C=NC(=O)N1OO1 → N=C1COC(C(=N)/N=C(\O)N2OO2)O1: -22.6 ± 1.0
- C=C=C1CC1.OCC1(Br)C=C1 → C=CC1(OCC2(Br)C=C2)CC1: -36.7 ± 0.8